Calculated relative energies of isomers, kcal/mol (gas phase, no zero-point energy; best shapes found)

CCC(O)N=N  0.0
CC(C=O)NN  1.3 ± 0.4
C[C@@H]1[C@@H](O)N1N  18.4 ± 0.4
C/C=[N+](/N)[CH-]O  44.8 ± 0.4
C[C-]1C(O)N1[NH3+]  76.7 ± 0.4

---

CC(=O)N1CC(F)C=N1  0.0
CC(=O)[C@@H]1N=NC[C@H]1F  13.7 ± 0.6
C=C([O-])N1CC(F)C=[NH+]1  61.5 ± 0.6

---

O=C(CCl)OCCF  0.0
O=C(Cl)COCCF  12.1 ± 0.6
O/C(=C/Cl)OCCF  26.3 ± 0.6

---

C/C=C/c1ccc(C(C)(C)C)o1  0.0
C=CCc1ccc(C(C)(C)C)o1  6.1 ± 0.5
C=CCC(=O)CC#CC(C)(C)C  36.5 ± 0.5
CC(C)(C)C1=C[C@@H]2C[C@H]3C[C@]32O1  40.1 ± 0.5

---

CC(=O)OCOC(=O)CS(C)(=O)=O  0.0
C=C(O)OCOC(=O)CS(C)(=O)=O  26.9 ± 0.9
CC(=O)OCOC(=O)C=S(C)(=O)O  33.1 ± 0.9
C=S(C)(=O)OC(=O)OCOC(C)=O  45.5 ± 0.9
C=S(=O)(O)CC(=O)OCOC(C)=O  48.1 ± 0.9

---

C=CCc1ccc(P(C)(C)=O)o1  0.0
CP(C)(=O)c1ccc(C2CC2)o1  5.0 ± 0.8
C=C/C=C1\CC=C(P(C)(C)=O)O1  11.9 ± 0.8
C=P(C)(O)c1ccc(C2CC2)o1  42.5 ± 0.8

---

C/C=C1/CCC(=O)O1  0.0
COC1=CC(=O)CC1  10.0 ± 0.3
C#CCCC(=O)OC  34.0 ± 0.3
COC1=CCC=CO1  35.5 ± 0.4
C=C1CC1C(=O)OC  38.2 ± 0.3
C#CC/C=C(/O)OC  63.2 ± 0.3
C=C=COC(=C)OC  74.1 ± 0.3
COC1CC=C=CO1  78.3 ± 0.3
COC12CCC1=CO2  89.5 ± 0.3
COC1(O)C=C=CC1  92.6 ± 0.3

---

NNC1(Cl)ONC(=O)N1N  0.0
NNC(Cl)(NN=C=O)ON  21.0 ± 0.7
NO[C@@]1(Cl)NN[C@@]2(O)NN21  34.7 ± 0.7
NNC(Cl)(ON)N1NC1=O  44.2 ± 0.7

---

C[Si](C)(C)c1cccc(=O)o1  0.0
C[Si](C)(C)c1ccc(C=O)o1  10.1 ± 0.8
C[Si](C)(C)C(=O)/C=C\C=C=O  31.6 ± 0.8
C[Si](C)(C)C1C=CC(=C=O)O1  47.7 ± 0.8
C[Si](C)(C)C(=O)C=C=CC=O  47.7 ± 0.8
C[Si]1(C)C[C@@]12C=C[C@@H](C=O)O2  58.5 ± 0.8
C[Si](C)=C1C=CC(C)(C=O)O1  59.7 ± 0.8
C[Si]1(C)CC2(C=O)C=C[CH-][O+]21  77.5 ± 0.8

---

COC(=O)CP(C)C  0.0
CO/C(O)=C/P(C)C  21.8 ± 0.6
COC1(O)CP(C)C1  24.4 ± 0.6
CP(C)CC1(O)CO1  28.9 ± 0.6